Calculated relative energies of isomers, kJ/mol (gas phase, no zero-point energy; best shapes found)

COCC(C)O/C=N/S < C=NSOC(C)COC < COCC(C)OCN=S
0, 47 ± 9, 105 ± 9

C=CC(CC)C[Si](C)(C)N < C=C[C@@H](C[SiH](C)C)[C@H](C)N < C[C@H]1C[C@H](N)[C@@H]1C[SiH](C)C
0, 115 ± 3, 118 ± 3

N#CCC1=CC=CCC1 < N#CCC1C=CC=CC1 < N#C[C@@H]1[C@H]2C=CCC[C@@H]12 < N#CC[C@@H]1[C@@H]2C=CC[C@@H]21 < C=C=NC1C=CCC=C1 < C1=C[C@@H]2C3=N[C@H]1C[C@H]2C3
0, 2 ± 3, 34 ± 3, 55 ± 3, 140 ± 3, 215 ± 3

CC(=O)C[C@@H]1OC=N[C@H]1C < CC(=O)CC1CCN=CO1 < CC(=O)C/C=C/CNC=O < CC1=C[C@@H](OC=N)[C@H](C)O1 < C=C1CC(OC=N)CCO1 < C=CC(CC(C)=O)OC=N < CC1CC(OC=N)=CCO1
0, 12 ± 3, 13 ± 3, 50 ± 3, 77 ± 3, 80 ± 3, 86 ± 3

C=CC(=C)C(=O)F < O=C(F)[C@]12C[C@H]1C2 < O=C=C1CC(F)C1 < O/C(F)=C1\C=CC1 < O=C=C1CC1CF
0, 92 ± 2, 110 ± 2, 145 ± 2, 153 ± 2

CC/C(Br)=C\OBCl < CC/C(Cl)=C/OBBr < CC[C@@](Cl)(Br)[C@@H]1BO1
0, 15 ± 2, 181 ± 2

CC(F)C1=CCCS1 < C/C=C\C(=S)C(C)F < C=CCC(=S)C(C)F < CC(F)C1=C[CH-]C[SH+]1
0, 64 ± 2, 77 ± 2, 220 ± 2

C=CN1C=NCC1 < C[C@@H]1[C@@H]2N=CCN12 < C=CN1[C]NCC1 < C=C/N=C/N1CC1
0, 65 ± 2, 88 ± 2, 126 ± 2

NCCNC(N)=O < NCC/N=C(/N)O < N=C(O)NCCN < NC1(O)NCCN1 < N=C([O-])[NH2+]CCN
0, 59 ± 2, 63 ± 2, 72 ± 2, 116 ± 2

NCO[SiH2]C1CC=C1C=O < NCO[C@@H]1O[SiH2][C@H]2CC=C12 < C=C/C(=C\[SiH3])C(=O)OCN < NCOC(=O)C1=CCC1[SiH3] < NCOC(=O)[C@@]12CC[C@@H]1[SiH2]2
0, 40 ± 3, 43 ± 3, 72 ± 3, 111 ± 3